Calculated reactions, lowest barriers found (gas phase, electronic energies; products apart; ±0.7 kcal/mol)

# C#CC(C=C)OCNCC

| product | barrier (kcal/mol) | reaction energy (kcal/mol) |
|---|---|---|
| C#C[C@H]1OCN(CC)[C@@H]1C | 54.6 | -15.6 |
| CCNCOC1=CCC=C1 | 64.0 | -41.9 |
| C#CC(C=C)OCN.C=C | 74.0 | +20.7 |